Computed reactions, easiest found (gas phase, electronic energies; products apart; closed-shell steps only)

product, barrier, reaction energy (kcal/mol)

# CCCCOCCNO
CCCCOCC=N.O	61.6 ± 0.6	-24.0 ± 0.6
C=CCC.OCCNO	73.8 ± 0.6	+15.9 ± 0.6
C=NO.CCCCOC	81.9 ± 2.1	+14.0 ± 0.6
# C=C1ONC=C1[SiH2]N
N=CC1([SiH2]N)CC1=O	30.4 ± 2.1	-11.8 ± 0.6
Cc1oncc1[SiH2]N	70.9 ± 0.6	-30.8 ± 0.6
# COC(N)CC=N
C=CN.COC=N	48.4 ± 0.5	+13.2 ± 0.5
CO.N=CCC=N	58.3 ± 0.5	+19.2 ± 0.5
CO/C=C/C=N.N	64.4 ± 0.5	+13.8 ± 0.5
C#N.COC(C)N	101.5 ± 0.5	+7.8 ± 0.5
# C=C1NC(=S)OPN=C1C
C=C1N=C(S)OPN=C1C	36.1 ± 0.7	+7.3 ± 0.7
C=C(NC(=O)S)[C-](C)[N+]#P	43.6 ± 0.8	+20.7 ± 0.7
C=C1NC([S-])OP=[N+]=C1C	55.2 ± 2.1	+42.1 ± 2.2
C=C(N=C=S)/C(C)=N\PO	55.6 ± 0.7	+4.5 ± 0.7
C/C(N=P)=C1\CSC(=O)N1	58.2 ± 0.8	-1.8 ± 0.7
# CC[C@]1(C=O)C[C@H]1[C@@H](C)Br
CC/C(=C/O)C/C=C(/C)Br	41.1 ± 0.7	+3.6 ± 0.7
Br.C=C[C@@H]1C[C@@]1(C=O)CC	49.7 ± 0.7	+23.2 ± 0.7
CCC(=C=O)[C@@H](C)[C@@H](C)Br	56.9 ± 0.7	-2.2 ± 0.7
CC/C(C=O)=C(/C)C(C)Br	69.6 ± 0.7	-5.6 ± 0.7
CC[C@]12C[C@H]1[C@H](Br)C[C@@H]2O	88.1 ± 0.7	-6.8 ± 0.7
# C=C[C@]1(OC)CC[C@@H]1C
C/C=C1\CCC1C.C=O	49.4 ± 0.4	+11.7 ± 0.4
C=CCC/C(=C/C)OC	51.2 ± 0.4	-2.3 ± 0.4
C=CC1=C(C)CC1.CO	70.2 ± 0.4	+14.9 ± 0.4
C=CC1=CCC1C.CO	70.8 ± 0.4	+18.0 ± 0.4
C=C=C1CCC1C.CO	78.5 ± 0.4	+30.6 ± 0.4
# BCN(O)C(C)=O
CC(=O)/N=C\[BH2-][OH2+]	47.4 ± 0.5	-43.7 ± 0.5
BCN(O)C(=C)O	66.8 ± 0.5	+24.3 ± 0.5
# C=C(CCC)C(C)(O)S
C=C(CCC)C(C)=O.S	41.0 ± 0.6	+5.1 ± 0.6
C=C(CCC)C(C)=S.O	41.0 ± 0.6	+7.7 ± 0.6
CCC[C@]1(C)S[C@]1(C)O	50.4 ± 0.6	-6.2 ± 0.6
CCC[C@]1(C)O[C@@]1(C)S	66.2 ± 0.7	+7.8 ± 0.6
C=CCCC.CC(O)=S	71.1 ± 0.6	+8.4 ± 0.6
C=C(CCC)C(O)CS	85.6 ± 0.6	+3.7 ± 0.6